Computed reactions, easiest found (gas phase, electronic energies; reactants and products apart; closed-shell steps only; machine-learned potential)

**CC[Si@@H]1N[C@@]1(Br)CC**

| product | reaction energy (kcal/mol) | barrier (kcal/mol) |
|---|---|---|
| CCC(=N)[SiH](Br)CC | -36.8 ± 0.6 | 9.9 ± 0.6 |

**C/C=C(\F)C(C)=C(C)C**

| product | reaction energy (kcal/mol) | barrier (kcal/mol) |
|---|---|---|
| C=C(C)/C(C)=C(/F)CC | -0.1 ± 0.6 | 38.8 ± 0.7 |
| C/C=C(\F)[C@@]1(C)C[C@@H]1C | 6.7 ± 0.6 | 73.9 ± 2.1 |
| C=C(C)/C(C)=C(\F)CC | 0.9 ± 0.6 | 86.6 ± 0.6 |
| CCC1(F)CC(C)=C1C | 1.2 ± 0.7 | 98.8 ± 0.7 |

**C[C@H](C1=NC1)[C@@H](C)C=O**

| product | reaction energy (kcal/mol) | barrier (kcal/mol) |
|---|---|---|
| C[C@H](CC#N)[C@@H](C)C=O | -40.1 ± 0.6 | 54.8 ± 2.1 |
| C[C@@H]1[C@H](C)C2=CN2[C@@H]1O | 39.0 ± 0.7 | 55.5 ± 0.6 |
| CC1=CO[C@@]2(CN2)[C@H]1C | -9.4 ± 0.6 | 59.9 ± 0.6 |
| C[C@H]1[C@@H](O)[C@@]2(C=N2)[C@H]1C | 14.6 ± 0.6 | 63.8 ± 0.7 |
| C/C(=C/O)C(C)C1=NC1 | 7.4 ± 0.6 | 72.8 ± 0.6 |

**N=C=NC(N)CON**

| product | reaction energy (kcal/mol) | barrier (kcal/mol) |
|---|---|---|
| N#CN.N=CCON | 15.0 ± 0.6 | 31.9 ± 0.6 |
| N#C[N-]C([NH3+])CON | 21.3 ± 0.6 | 33.9 ± 0.6 |
| N#CNC(N)CON | -4.1 ± 0.6 | 36.8 ± 0.6 |
| N#CN.N/C=C\ON | 13.8 ± 0.6 | 37.7 ± 0.6 |

**C/N=C(\Br)SC.Cc1n[nH][nH]so1**

| product | reaction energy (kcal/mol) | barrier (kcal/mol) |
|---|---|---|
| CNC(Br)(SC)n1[nH]nc(C)os1 | -8.9 ± 0.9 | 42.2 ± 0.9 |
| C=C1OSNNN1C(Br)(NC)SC | 9.0 ± 0.9 | 56.8 ± 0.9 |

**C=C(C)C(O)/C=C\F**

| product | reaction energy (kcal/mol) | barrier (kcal/mol) |
|---|---|---|
| C[C@@]12C[C@@H](F)[C@@H]1[C@@H]2O | 9.0 ± 0.6 | 60.4 ± 0.6 |
| C=C1C[C@@H](F)C[C@@H]1O | -18.6 ± 0.6 | 70.3 ± 2.1 |
| C[C@@H]1C[C@@]1(O)/C=C\F | 7.0 ± 0.6 | 70.4 ± 0.6 |
| C[C@@]12C[C@H](F)[C@@H]1[C@H]2O | 8.6 ± 0.6 | 78.2 ± 2.1 |

**Cl[C@@H]1[C@@H]2CC[C@H]1C2**

| product | reaction energy (kcal/mol) | barrier (kcal/mol) |
|---|---|---|
| Cl[C@@H]1CC[C@H]2C[C@H]21 | -3.9 ± 0.5 | 55.0 ± 0.5 |
| ClCC1CC=CC1 | -8.0 ± 0.5 | 69.2 ± 2.1 |

**C=C=C(O)[C@@H](C)[C@](F)(Br)C#N**

| product | reaction energy (kcal/mol) | barrier (kcal/mol) |
|---|---|---|
| C=C1C(=N)[C@@](F)(Br)[C@H](C)C1=O | -37.2 ± 0.8 | 58.2 ± 0.8 |
| C=C=C=O.CCC(F)(Br)C#N | 17.4 ± 0.8 | 98.9 ± 0.8 |